Lowest calculated barriers found (electronic energies, gas phase; reactants and products apart; closed-shell steps only; from a machine-learned potential)

{"reactant": "COCC[SiH](N)OC", "reactions_kcal_mol": [{"product": "COC[CH-][SiH]([NH3+])OC", "barrier": 70.7, "reaction_energy": 48.6, "error": 0.6, "type": "[1,3] hydrogen shift"}, {"product": "C=O.COCC[SiH2]N", "barrier": 77.3, "reaction_energy": 52.2, "error": 0.6, "type": "loss of formaldehyde"}, {"product": "CCOC.CO[SiH]=N", "barrier": 80.4, "reaction_energy": 49.4, "error": 0.6}, {"product": "C.C=COC.N[SiH]=O", "barrier": 94.2, "reaction_energy": 39.3, "error": 0.6}]}
{"reactant": "FC1=CC(F)CN[C]1", "reactions_kcal_mol": [{"product": "FC1=CC(F)CN=C1", "barrier": 49.2, "reaction_energy": -32.4, "error": 0.6, "type": "[1,2] hydrogen shift"}, {"product": "F.Fc1[c-][nH+]ccc1", "barrier": 49.2, "reaction_energy": -12.2, "error": 0.6, "type": "loss of hydrogen fluoride"}, {"product": "FC1(F)[C]NCC=C1", "barrier": 55.8, "reaction_energy": -2.2, "error": 0.6, "type": "[1,3] shift of a group"}, {"product": "FC1=[C-][NH2+]CC(F)=C1", "barrier": 60.2, "reaction_energy": 28.8, "error": 0.6, "type": "hydrogen shift"}, {"product": "FC1=C[C@@]2(F)CN[C@@H]12", "barrier": 64.4, "reaction_energy": 6.0, "error": 0.6}, {"product": "C=CF.N=C1C=C1F", "barrier": 81.8, "reaction_energy": 45.2, "error": 0.6}]}
{"reactant": "C=C/C=C(\\N)Cl.S=NC1NS1", "reactions_kcal_mol": [{"product": "C=C[C@@H]1SN=CNS[C@@]1(N)Cl", "barrier": 1.6, "reaction_energy": -59.1, "error": 0.8}, {"product": "C=C[C@@H](C(=N)Cl)N(S)[C@H]1NS1", "barrier": 1.7, "reaction_energy": -32.9, "error": 0.8, "type": "addition"}, {"product": "C=C[C@@H](S/N=C1\\NS1)[C@@H](N)Cl", "barrier": 15.8, "reaction_energy": -33.9, "error": 0.9, "type": "addition"}]}
{"reactant": "C=CC1=C=CN(S)C(OC)C1", "reactions_kcal_mol": [{"product": "C=CC1=CC=[N+]([S-])C(OC)C1", "barrier": 51.7, "reaction_energy": -45.1, "error": 0.8, "type": "[1,4] hydrogen shift"}, {"product": "C/C=C1/C2=CN(S)[C@@H](OC)[C@H]21", "barrier": 62.0, "reaction_energy": 16.1, "error": 2.1}, {"product": "C=C[C@@]12C=CN(S)[C@@H](C1)OC2", "barrier": 65.4, "reaction_energy": -51.8, "error": 2.2}, {"product": "C=CC1=C[C]N(S)C(OC)C1", "barrier": 77.0, "reaction_energy": -3.1, "error": 2.2, "type": "[1,2] hydrogen shift"}]}
{"reactant": "CONCC1=[PH]2NC12Br", "reactions_kcal_mol": [{"product": "CONCC(=P)C(=N)Br", "barrier": 25.1, "reaction_energy": 1.1, "error": 0.6}, {"product": "CONCC1P=[NH+][C-]1Br", "barrier": 31.0, "reaction_energy": 15.9, "error": 0.6}, {"product": "CO.N=CC1=[PH]2NC12Br", "barrier": 58.8, "reaction_energy": -22.5, "error": 0.6, "type": "loss of methanol"}]}
{"reactant": "CNC1=NCBC1", "reactions_kcal_mol": [{"product": "CNC1=[N+]=C[BH2-]C1", "barrier": 17.4, "reaction_energy": 12.6, "error": 0.5, "type": "[1,2] hydrogen shift"}, {"product": "B/C=C(\\N=C)NC", "barrier": 45.5, "reaction_energy": 21.1, "error": 0.5}, {"product": "C/N=C1\\CBCN1", "barrier": 49.9, "reaction_energy": 2.2, "error": 0.5, "type": "[1,3] hydrogen shift"}, {"product": "CNC1=CBCN1", "barrier": 63.5, "reaction_energy": -9.4, "error": 0.5, "type": "[1,3] hydrogen shift"}, {"product": "CN1CBCC1=N", "barrier": 77.9, "reaction_energy": -2.1, "error": 0.5, "type": "[1,3] shift of a group"}, {"product": "CBCN=C=NC", "barrier": 91.7, "reaction_energy": 17.8, "error": 0.5}]}
{"reactant": "C=C(N)C1=CC(O)NC=C1", "reactions_kcal_mol": [{"product": "C=C(N)c1ccncc1.O", "barrier": 36.8, "reaction_energy": -10.7, "error": 0.7, "type": "loss of water"}, {"product": "C=C(N)C(/C=C/O)=C/C=N", "barrier": 38.4, "reaction_energy": 21.2, "error": 0.7, "type": "ring opening"}, {"product": "C=C(N)C(/C=C\\O)=C/C=N", "barrier": 39.2, "reaction_energy": 18.7, "error": 0.7, "type": "ring opening"}, {"product": "C=C(N)/C(=C/C=O)CC=N", "barrier": 49.0, "reaction_energy": 15.0, "error": 0.7}, {"product": "C=C(N)C1=CC=NC(O)C1", "barrier": 53.5, "reaction_energy": 2.5, "error": 0.7, "type": "[1,5] hydrogen shift"}, {"product": "N[C@@]12C[C@H]3N[C@H](O)C=C1[C@H]32", "barrier": 97.7, "reaction_energy": 65.1, "error": 0.8}, {"product": "N[C@@]12C[C@H]3N[C@@H](O)C=C1[C@H]32", "barrier": 101.1, "reaction_energy": 64.3, "error": 0.7}]}
{"reactant": "C=C(Br)C(Br)CN", "reactions_kcal_mol": [{"product": "NC/C=C(/Br)CBr", "barrier": 47.9, "reaction_energy": 2.4, "error": 2.1, "type": "[1,3] shift of a group"}, {"product": "Br.C=C(Br)/C=C/N", "barrier": 51.5, "reaction_energy": 11.7, "error": 0.5, "type": "loss of hydrogen bromide"}, {"product": "C/C(Br)=C/Br.C=N", "barrier": 52.8, "reaction_energy": 24.2, "error": 0.5}, {"product": "C=C(Br)[C-](Br)C[NH3+]", "barrier": 60.6, "reaction_energy": 50.8, "error": 0.5, "type": "[1,3] hydrogen shift"}, {"product": "NCC1CC1(Br)Br", "barrier": 62.4, "reaction_energy": 12.3, "error": 2.1}, {"product": "Br.C#CC(Br)CN", "barrier": 71.7, "reaction_energy": 33.3, "error": 0.5, "type": "loss of hydrogen bromide"}, {"product": "C=C(CN)C(Br)Br", "barrier": 86.3, "reaction_energy": 5.2, "error": 0.5}]}
{"reactant": "OCC=C=C=CP", "reactions_kcal_mol": [{"product": "C#C/C=C\\P.C=O", "barrier": 42.7, "reaction_energy": 12.1, "error": 0.5, "type": "loss of formaldehyde"}, {"product": "OCCC#CC=P", "barrier": 48.6, "reaction_energy": -11.0, "error": 0.5, "type": "[1,5] hydrogen shift"}, {"product": "OCC=C=CC=P", "barrier": 48.8, "reaction_energy": -11.2, "error": 0.5, "type": "[1,3] hydrogen shift"}, {"product": "O/C=C/C#CCP", "barrier": 62.1, "reaction_energy": -13.6, "error": 0.5, "type": "[1,5] hydrogen shift"}, {"product": "C=C=C=CP.C=O", "barrier": 66.1, "reaction_energy": 20.0, "error": 2.1, "type": "loss of formaldehyde"}, {"product": "PCC#CC1CO1", "barrier": 68.6, "reaction_energy": 5.4, "error": 0.5}, {"product": "PC=C=CC1CO1", "barrier": 69.8, "reaction_energy": 3.3, "error": 0.5}, {"product": "C=C=C=C=CP.O", "barrier": 73.1, "reaction_energy": 18.2, "error": 0.5, "type": "loss of water"}]}
{"reactant": "C=NC#CNC.OC1O/C1=C/Cl", "reactions_kcal_mol": [{"product": "CN[C]C1=NC[C@@]2(O[C@H]2O)[C@@H]1Cl", "barrier": 20.2, "reaction_energy": -51.9, "error": 0.9, "type": "[3+2] cycloaddition"}, {"product": "C=NC(=C=NC)[C@@]1(CCl)O[C@@H]1O", "barrier": 22.6, "reaction_energy": -52.1, "error": 0.9, "type": "addition"}, {"product": "CN=C=C(NC)O/C(C=O)=C/Cl", "barrier": 22.6, "reaction_energy": -47.5, "error": 0.9}]}
{"reactant": "C=CC(C)(Cl)Br.ClC1=CCOC1", "reactions_kcal_mol": [{"product": "C[C@@](Cl)(Br)CC[C@@H]1COC=C1Cl", "barrier": 34.3, "reaction_energy": -30.1, "error": 0.8, "type": "addition"}, {"product": "C[C@@](Cl)(Br)CC[C@]1(Cl)C=COC1", "barrier": 34.8, "reaction_energy": -34.2, "error": 0.8, "type": "addition"}, {"product": "C[C@@H]([C@@H]1COC=C1Cl)[C@](C)(Cl)Br", "barrier": 37.6, "reaction_energy": -28.9, "error": 0.8, "type": "addition"}, {"product": "C[C@@H]([C@](C)(Cl)Br)[C@]1(Cl)C=COC1", "barrier": 39.1, "reaction_energy": -27.8, "error": 0.9, "type": "addition"}, {"product": "C[C@@H]([C@@H]1OCC=C1Cl)[C@@](C)(Cl)Br", "barrier": 78.1, "reaction_energy": -29.5, "error": 1.1, "type": "addition"}]}
{"reactant": "N=C1CC[SiH2]N1", "reactions_kcal_mol": [{"product": "NC1=N[SiH2]CC1", "barrier": 46.9, "reaction_energy": 1.0, "error": 0.4, "type": "[1,3] hydrogen shift"}, {"product": "NC1=[NH+][SiH-]CC1", "barrier": 70.7, "reaction_energy": 31.4, "error": 0.4, "type": "[1,4] hydrogen shift"}, {"product": "N#CCC[SiH2]N", "barrier": 73.6, "reaction_energy": 4.1, "error": 0.5}, {"product": "NC1=CC[SiH2]N1", "barrier": 84.4, "reaction_energy": 10.7, "error": 0.4, "type": "[1,3] hydrogen shift"}, {"product": "[NH-]C1=CC[SiH2][NH2+]1", "barrier": 84.9, "reaction_energy": 52.9, "error": 0.4, "type": "hydrogen shift"}, {"product": "CC[SiH2]NC#N", "barrier": 102.5, "reaction_energy": 11.0, "error": 0.4}, {"product": "CC[SiH2]N=C=N", "barrier": 106.0, "reaction_energy": 9.5, "error": 0.4}]}